Computed reactions, easiest found (gas phase, electronic energies; reactants and products apart; closed-shell steps only; machine-learned potential)

Start: CO/C(C)=C(\F)SC

| product | reaction energy (kcal/mol) | barrier (kcal/mol) |
|---|---|---|
| C.C=C(OC)C(F)=S | +8 ± 1 | 63 ± 2 |
| CO[C@]1(C)S[C@]1(C)F | -7 ± 1 | 68 ± 2 |
| C=S.CO/C(C)=C/F | +27 ± 1 | 75 ± 1 |
| C/C=C(/F)SC.C=O | +12 ± 1 | 78 ± 2 |
| C=C=C(F)SC.CO | +35 ± 1 | 81 ± 1 |
| CO/C(F)=C(\C)SC | -4 ± 1 | 115 ± 1 |

Start: CC(C)C(F)NS

| product | reaction energy (kcal/mol) | barrier (kcal/mol) |
|---|---|---|
| CC(C)/C=N/S.F | +13 ± 1 | 51 ± 1 |
| C[C@@H](F)[C@H](C)NS | +7 ± 1 | 120 ± 1 |

Start: C#C[C@H]1N=N[C@@]1(C)F

| product | reaction energy (kcal/mol) | barrier (kcal/mol) |
|---|---|---|
| C#C/C=C(/C)F.N#N | -61 ± 1 | 25 ± 2 |
| C#C/C=N\N=C(/C)F | -17 ± 1 | 34 ± 1 |
| C#CC1N=NC1=C.F | +18 ± 1 | 71 ± 1 |

Start: C=CN(C)CO.COC(=N)Cl

| product | reaction energy (kcal/mol) | barrier (kcal/mol) |
|---|---|---|
| C=CN(C)COC(N)(Cl)OC | -12 ± 1 | 46 ± 1 |
| C=CN(C)COC(=N)Cl.CO | +2 ± 1 | 62 ± 1 |

Start: C/C=C(\O)C(C=O)[SiH2]C

| product | reaction energy (kcal/mol) | barrier (kcal/mol) |
|---|---|---|
| C/C=C(/C=C\O)O[SiH2]C | -17 ± 1 | 32 ± 1 |
| CCC(=O)C(C=O)[SiH2]C | -10 ± 1 | 63 ± 1 |
| C[C@H]1C(=O)[C@H]1C=O.C[SiH3] | +49 ± 1 | 88 ± 1 |
| CC=C=O.C[SiH2]CC=O | +20 ± 1 | 91 ± 1 |

Start: C=C(N)C/C(C)=C(/N)Cl

| product | reaction energy (kcal/mol) | barrier (kcal/mol) |
|---|---|---|
| C=C(N)CC(C)=C=N.Cl | +23 ± 1 | 33 ± 1 |
| C[C@]12C[C@@]1(N)C[C@@]2(N)Cl | +15 ± 1 | 60 ± 1 |